Calculated reaction energies (electronic energies, gas phase; products apart, ions in contact; closed-shell steps only; machine-learned potential)

**ClC(Br)(Br)[C@@]12C[C@@H]1C2**
  ClC1CC(=C(Br)Br)C1   ΔE -26.0 ± 0.6 kcal/mol
  C=CC(=C)C(Cl)(Br)Br   ΔE -20.1 ± 0.6 kcal/mol
  Cl/C(Br)=C1/CC1CBr   ΔE -12.7 ± 0.6 kcal/mol
  Cl[C@]1(Br)C[C@]12C[C@@H]2Br   ΔE -4.8 ± 0.6 kcal/mol

**[NH3+]CC1CO1**
  COC1C[NH2+]1   ΔE 6.4 ± 0.3 kcal/mol
  CC(=O)C[NH3+]   ΔE -29.0 ± 0.3 kcal/mol
  [NH3+]/C=C/CO   ΔE -6.8 ± 0.3 kcal/mol
  C1C2C[O+]12.N   ΔE 50.5 ± 0.4 kcal/mol  (loss of ammonia)
  C1CO1.C=[NH2+]   ΔE 36.4 ± 0.3 kcal/mol
  [H][H].[NH2+]=CC1CO1   ΔE 31.9 ± 0.4 kcal/mol  (loss of hydrogen)

**C=CN(C)CC(C)S**
  C[C@H]1CN(C)[C@@H](C)S1   ΔE -17.2 ± 0.6 kcal/mol
  C/C=N\C.C=C(C)S   ΔE 16.3 ± 0.6 kcal/mol
  CC1CN(C)CCS1   ΔE -17.4 ± 0.6 kcal/mol
  C=CN(C)/C=C/C.S   ΔE 15.7 ± 0.6 kcal/mol  (loss of hydrogen sulfide)
  C=C(C)S.C=CNC   ΔE 17.2 ± 0.6 kcal/mol
  C.C=CN(C)CC=S   ΔE 20.8 ± 0.6 kcal/mol  (loss of methane)
  C=CN(C)C.CC=S   ΔE 23.2 ± 0.6 kcal/mol

**C=C(OC)N1COCC1C**
  C=CCOC/N=C(\C)OC   ΔE 3.7 ± 0.7 kcal/mol
  C/C=C\OC/N=C(\C)OC   ΔE 0.0 ± 0.7 kcal/mol
  CCC(=O)N1COCC1C   ΔE -34.4 ± 0.7 kcal/mol  ([1,3] shift of a group)
  C.C=C=O.CC1COC=N1   ΔE 8.1 ± 0.7 kcal/mol

**CS[C@H](O)C(=O)[C@@H](F)Br**
  C=S.O/C=C(\O)C(F)Br   ΔE 32.8 ± 0.6 kcal/mol
  CS.O=CC(=O)C(F)Br   ΔE 21.9 ± 0.6 kcal/mol  (loss of methanethiol)
  CS[C@@H]1O[C@@]1(O)[C@@H](F)Br   ΔE 16.8 ± 0.6 kcal/mol
  CSC=O.O[C]C(F)Br   ΔE 61.9 ± 0.6 kcal/mol
  CS/C(O)=C(\O)C(F)Br   ΔE 6.9 ± 0.6 kcal/mol  ([1,3] hydrogen shift)
  CSC(O)/C(O)=C(\F)Br   ΔE 13.2 ± 0.6 kcal/mol  ([1,3] hydrogen shift)

**CC[C@H]1[C@]2(CN2)C[C@@]1(F)C#N**
  CC[C@H]1CC(=N)C[C@@]1(F)C#N   ΔE -38.1 ± 0.8 kcal/mol
  CC[C@@H]1C(C#N)=C[C@@]12CN2.F   ΔE 12.9 ± 0.8 kcal/mol  (loss of hydrogen fluoride)
  CC[C@@H](C1=NC1)[C@](C)(F)C#N   ΔE 0.5 ± 0.8 kcal/mol
  CCCC(F)(C#N)CC1=NC1   ΔE 1.9 ± 0.8 kcal/mol

**CO[C@](F)(Br)[C@H](Br)C(O)O**
  Br.CO/C(F)=C(\Br)C(O)O   ΔE 27.5 ± 0.7 kcal/mol  (loss of hydrogen bromide)
  CO[C@](F)(Br)[C@H](Br)C=O.O   ΔE 12.2 ± 0.7 kcal/mol  (loss of water)
  COC(F)(Br)/C(Br)=C/O.O   ΔE 15.4 ± 0.7 kcal/mol  (loss of water)
  CO/C(Br)=C(/Br)C(O)O.F   ΔE 21.6 ± 0.7 kcal/mol  (loss of hydrogen fluoride)
  CF.O=C(Br)C(Br)C(O)O   ΔE 6.8 ± 0.7 kcal/mol  (loss of fluoromethane)
  COC(F)C(Br)(Br)C(O)O   ΔE 3.1 ± 0.7 kcal/mol

**N=C1OC=C2[C@H]1O[C@H]2S**
  N=C1OC=C(C=[SH+])C1[O-]   ΔE 13.2 ± 0.6 kcal/mol  (ring opening)
  N=C1OC=C(C=S)C1O   ΔE -41.2 ± 0.6 kcal/mol
  N=C1OC=CC1OC=S   ΔE -37.3 ± 0.6 kcal/mol